Isomers, calculated energies in kJ/mol (gas phase, electronic energies; best shapes found; from a machine-learned potential)

CCC(C)C(=O)O < CCOC(=O)CC < C/C=C(\O)OCC
0, 34 ± 1, 142 ± 1

COP(=O)([O-])OCC=O < COP(=O)([O-])O/C=C\O < CO[PH](=O)OCC(=O)[O-] < COP(=O)(O)O/C=C\[O-] < COP(=O)(O)O/C=C/[O-] < O=CCOP1([O-])(O)CO1 < [CH2-]OP(=O)(OC)OC=O
0, 4 ± 3, 72 ± 3, 96 ± 3, 108 ± 3, 235 ± 3, 256 ± 3